Isomers by computed energy, kJ/mol (electronic energies, gas phase; best shapes found; ±4 kJ/mol)

C=C/C=C(/C)CC(C=S)c1cccs1 < C=C/C=C(\C)CC(C=S)c1cccs1 < C=CC(S/C=C/c1cccs1)C(=C)C
0, 2, 12